Computed reactions, easiest found (electronic energies, gas phase; reactants and products apart)

**CCCC(C)(N)OC(=O)Cl**

| product | barrier (kJ/mol) | reaction energy (kJ/mol) | kind |
|---|---|---|---|
| C=C(N)CCC.O=C(O)Cl | 94 ± 3 | +89 ± 3 |  |
| CC/C=C(\C)N.O=C(O)Cl | 99 ± 3 | +91 ± 3 |  |
| CCC[C@@]1(C)N[C@@](O)(Cl)O1 | 262 ± 3 | +99 ± 3 |  |

**CC(=O)Br.F**

| product | barrier (kJ/mol) | reaction energy (kJ/mol) | kind |
|---|---|---|---|
| Br.CC(=O)F | 101 ± 2 | -9 ± 2 |  |
| CC(O)(F)Br | 175 ± 1 | -11 ± 1 | addition |

**CC(=O)c1ccncc1.[SiH4]**

| product | barrier (kJ/mol) | reaction energy (kJ/mol) | kind |
|---|---|---|---|
| CC(O[SiH3])c1ccncc1 | 155 ± 3 | -154 ± 3 | addition |
| C/C(O[SiH3])=C1\C=CN=CC1 | 170 ± 3 | -46 ± 3 | addition |
| CC(=O)C1=CCN=CC1[SiH3] | 171 ± 3 | -5 ± 3 | addition |
| CC(=O)C1=CC([SiH3])N=CC1 | 182 ± 3 | -2 ± 3 | addition |
| C/C(O)=C1\C=CN=CC1[SiH3] | 200 ± 3 | +30 ± 3 | addition |
| CC(=O)C1C=CN([SiH3])C=C1 | 226 ± 3 | -45 ± 3 | addition |
| CC(=O)C1([SiH3])C=CNC=C1 | 250 ± 3 | +6 ± 3 | addition |
| C/C(O[SiH3])=C1/C=CN=CC1 | 281 ± 3 | -45 ± 3 | addition |

**C#C/C(O)=C/N.N#CC12[CH-][S+]1N2**

| product | barrier (kJ/mol) | reaction energy (kJ/mol) | kind |
|---|---|---|---|
| N#C[C@@]12C=C=C(O)[C@H](N)[C@@H]1SN2 | 120 ± 4 | -72 ± 4 |  |